Calculated reaction energies (gas phase, no zero-point energy; reactants and products apart; closed-shell steps only)

reactant: FC=C=[N:4][O:3][CH2:2][NH2:1]
product: FC=C=[NH+:4][O-:3].[NH:1]=[CH2:2]
bonds: broken N1–H5, C2–O3; formed N4–H5
reaction energy: 165 ± 2 kJ/mol

reactant: FC=[C:4]=N[O:3][CH2:2][NH2:1]
product: F/C=[CH:4]/N=[O:3].[NH:1]=[CH2:2]
bonds: broken N1–H5, C2–O3; formed C4–H5
reaction energy: 53 ± 2 kJ/mol

reactant: FC=C=N[O:3][CH2:2][NH2:1]
product: FC=C=N[OH:3].[NH:1]=[CH2:2]
bonds: broken N1–H4, C2–O3; formed O3–H4
reaction energy: 90 ± 2 kJ/mol

reactant: CCN/N=[CH:1]/N.FC(F)C1=[CH:2]N1
product: CCN[N-][C@H:1](N)[C@H:2]1[NH+]=C1C(F)F
bonds: formed C1–C2
reaction energy: -13 ± 9 kJ/mol

reactant: COC1(C)[N:2]=[N:3]1.NCN[SH:1]
product: COC1(C)[N:2]([S:1]NCN)[NH:3]1
bonds: broken S1–H4; formed S1–N2, H4–N3
reaction energy: -51 ± 3 kJ/mol

reactant: C=N[C@H](Cl)O[C@@H](C[SH:3])/[CH:1]=[N:2]/C
product: C=N[C@H](Cl)O[C@H]1C[S:3][C@@H:1]1[NH:2]C
bonds: broken S3–H4; formed C1–S3, N2–H4
reaction energy: -4 ± 3 kJ/mol

reactant: C=N[C@H](Cl)O[C@H:1](/C=[N:2]/C)[CH2:3][SH:4]
product: C=NC(Cl)O/[CH:1]=C/[NH:2]C.[CH2:3]=[S:4]
bonds: broken C1–C3, S4–H5; formed N2–H5
reaction energy: 138 ± 3 kJ/mol

reactant: C/N=C/[C@H:4](CS)[O:3][C@@H:2](Cl)N=[CH2:1]
product: C/N=C/[C:4](CS)=[O:3].Cl/[CH:2]=N\[CH3:1]
bonds: broken C2–O3, C4–H5; formed C1–H5
reaction energy: -4 ± 3 kJ/mol

reactant: C/N=[CH:5]/[C@H:4](CS)[O:3][C@@H:2](Cl)N=[CH2:1]
product: C/N=[CH:5]/[CH2:1]/N=[CH:2]/Cl.SC[CH:4]=[O:3]
bonds: broken C2–O3, C4–C5; formed C1–C5
reaction energy: 28 ± 3 kJ/mol

reactant: C=N[C@H](Cl)[O:1][C@@H:2](CS)/[CH:3]=N/C
product: C=NC(Cl)[OH:1].CN=[C:3]=[CH:2]CS
bonds: broken O1–C2, C3–H4; formed O1–H4
reaction energy: 88 ± 3 kJ/mol

reactant: C[C@@:1]1(NN)C=C[C@@H:2]1Br
product: C/[C:1](=C/C=[CH:2]/Br)NN
bonds: broken C1–C2
reaction energy: -39 ± 2 kJ/mol

reactant: CCO[C:2]1(C#[CH:1])C[N:3]1[OH:4]
product: CCO[C:2](=C=[CH2:1])C[N:3]=[O:4]
bonds: broken C2–N3, O4–H5; formed C1–H5
reaction energy: -39 ± 3 kJ/mol

reactant: C[CH2:4][O:3][C:2]1(C#[CH:1])CN1O
product: C[CH:4]=[O:3].ON1C[C:2]1=C=[CH2:1]
bonds: broken C2–O3, C4–H5; formed C1–H5
reaction energy: 67 ± 3 kJ/mol

reactant: C#CC1(OCC)[CH2:1][N:2]1[OH:3]
product: C#CC1(OCC)[CH:1]=[N:2]1.[OH2:3]
bonds: broken C1–H4, N2–O3; formed O3–H4
reaction energy: -59 ± 3 kJ/mol

reactant: C#CC1([O:1][CH2:2][CH3:3])CN1O
product: C#CC1([OH:1])CN1O.[CH2:2]=[CH2:3]
bonds: broken O1–C2, C3–H4; formed O1–H4
reaction energy: 81 ± 3 kJ/mol

reactant: CCO[C:2]1(C#[CH:1])[CH2:3][N:4]1O
product: CCO[C:2](=C=[CH2:1])/[CH:3]=[N:4]/O
bonds: broken C2–N4, C3–H5; formed C1–H5
reaction energy: -102 ± 3 kJ/mol

reactant: CCOC1([C:2]#[CH:1])CN1[OH:3]
product: CCOC12CN1[O:3][C:2]2=[CH2:1]
bonds: broken O3–H4; formed C1–H4, C2–O3
reaction energy: -54 ± 3 kJ/mol